Calculated reactions, lowest barriers found (electronic energies, gas phase; products apart; from a machine-learned potential)

reaction, barrier, reaction energy (kcal/mol)
C=CN(C)NCOC(=C)C=O>>C/C=N/C.C=C(C=O)OC=N  39.8 ± 0.8  -19.7 ± 0.8
C=CN(C)NCOC(=C)C=O>>C=C/[N+](C)=N/CO/C(C)=C/[O-]  51.9 ± 2.2  30.2 ± 2.1
C=COC[C@]1(N)OC=C[C@@H]1N>>C=COCC(=N)C(N)/C=C\O  32.5 ± 0.8  7.3 ± 0.8
C=COC[C@]1(N)OC=C[C@@H]1N>>C=COCC(=N)C(N)CC=O  34.5 ± 0.8  0.6 ± 0.8
CC1=C(C(=O)Cl)N(CN)CN1>>C=C1NCN(CN)/C1=C(/O)Cl  34.8 ± 0.8  20.8 ± 0.8
CC1=C(C(=O)Cl)N(CN)CN1>>C=C1NCN(CN)C1=C=O.Cl  38.8 ± 0.8  38.1 ± 0.8
CC1=C(C(=O)Cl)N(CN)CN1>>C=N.CC1NCN=C1C(=O)Cl  55.9 ± 0.8  20.8 ± 0.8
CC1=C(C(=O)Cl)N(CN)CN1>>C=N.CC1=C(C(=O)Cl)NCN1  61.0 ± 0.8  19.4 ± 0.8